Computed reactions, easiest found (electronic energies, gas phase; relative to separate molecules; closed-shell steps only)

Reactions of C[C@H](N)[C@@]1(C)S[C@H]1C
→ C/C(S)=C(/C)C(C)N: barrier 56.3 ± 2.1 kcal/mol   ΔE 5.2 ± 0.6 kcal/mol
→ C=C([C@H](C)N)[C@H](C)S: barrier 57.4 ± 0.6 kcal/mol   ΔE 7.2 ± 0.6 kcal/mol
→ C=C[C@](C)(S)[C@H](C)N: barrier 62.3 ± 0.6 kcal/mol   ΔE 9.1 ± 0.6 kcal/mol
→ CC(C)C(=S)C(C)N: barrier 64.1 ± 0.6 kcal/mol   ΔE 1.1 ± 0.6 kcal/mol
→ C/C=C(/SC)C(C)N: barrier 78.1 ± 2.1 kcal/mol   ΔE 8.8 ± 0.6 kcal/mol


Reactions of C=P.NCCCCl
→ CPNCCCCl: barrier 26.2 ± 0.5 kcal/mol   ΔE -33.8 ± 0.5 kcal/mol  (addition)
→ CPC(Cl)CCN: barrier 69.2 ± 0.5 kcal/mol   ΔE -29.1 ± 0.5 kcal/mol  (addition)